Computed reactions, easiest found (gas phase, electronic energies; products apart, ions in contact)

**CC[C@](F)(Cl)[C@@H](N)N=O**

| product | reaction energy (eV) | barrier (eV) | kind |
|---|---|---|---|
| C/C=C(/F)Cl.N/C=N/O | 0.45 ± 0.03 | 2.15 ± 0.03 |  |
| CC/C(Cl)=C(\N)N=O.F | 0.41 ± 0.03 | 2.71 ± 0.03 | loss of hydrogen fluoride |
| C/C=C(\Cl)C(N)N=O.F | 0.66 ± 0.03 | 2.94 ± 0.03 | loss of hydrogen fluoride |
| CCC(F)(Cl)CNN=O | -0.21 ± 0.03 | 3.52 ± 0.09 |  |

---

**C=C1C(C)=CC1OC**

| product | reaction energy (eV) | barrier (eV) | kind |
|---|---|---|---|
| C=C=C(C)/C=C/OC | 0.14 ± 0.01 | 1.45 ± 0.01 | ring opening |
| C=C1C=CC1C.C=O | 0.59 ± 0.01 | 2.26 ± 0.02 | loss of formaldehyde |
| CC1=C[C@H]2OC[C@@]12C | 0.01 ± 0.01 | 2.63 ± 0.09 |  |
| C=C1C=CC1=C.CO | 0.85 ± 0.02 | 3.54 ± 0.01 | loss of methanol |
| COC1=CC(C)=C1C | 1.10 ± 0.01 | 3.69 ± 0.01 | [1,5] hydrogen shift |

---

**CCC(C)CN(NO)OO**

| product | reaction energy (eV) | barrier (eV) | kind |
|---|---|---|---|
| CCC(C)C/N=N\O.OO | -1.03 ± 0.03 | 1.41 ± 0.03 |  |
| CCC(C)C/N=[NH+]\O.[O-]O | 1.04 ± 0.09 | 1.49 ± 0.09 | dissociation |
| CCC(C)CN=O.ONO | -0.55 ± 0.03 | 1.75 ± 0.09 |  |
| CCC(C)C[NH+](NO)O[O-] | 1.43 ± 0.03 | 1.88 ± 0.03 | [1,3] hydrogen shift |